Addition, calculated (gas phase, no zero-point energy; relative to separate molecules; closed-shell steps only; machine-learned potential)

(barrier; kcal/mol)
- C#N.C=CCCO → N=CC/C=C\CO: 38.0 ± 0.5
- C=CCC=C.CS → C=CCCCSC: 46.9 ± 0.6
- C=COC.O → COC(C)O: 48.6 ± 0.2
- C=CS(C)=O.c1cc[nH]c1 → C[S+](O)[CH-]Cc1cc[nH]c1: 51.5 ± 0.8
- C=Cc1ccccc1.OO → C=CC1=CC=CCC1OO: 59.4 ± 0.4
- C=CC1CC1.C=P → C=PC(C)C1CC1: 64.0 ± 0.5